[1,3] hydrogen shift, calculated reaction energy and barrier (electronic energies, gas phase; closed-shell steps only)

(reaction energy, barrier; kJ/mol)
C=C(SC#CC)C(O)=S>>C=C(SC#CC)C(=O)S  -12 ± 3  120 ± 3
CC(S)C(=C=S)CSS>>C[C@@H]([S-])[C@@H](C#[S+])CSS  195 ± 9  207 ± 3
COB1C[C@@H](N)[C@]1(O)CF>>CO[B-]1=C[C@@H]([NH3+])[C@]1(O)CF  134 ± 3  213 ± 3
CC(=O)OC(C[SiH3])S(C)(=O)=O>>C=S(=O)(O)C(C[SiH3])OC(C)=O  194 ± 3  271 ± 3
CC(=O)NCC(Cl)OC(C)=O>>C=C(O)NCC(Cl)OC(C)=O  111 ± 3  290 ± 3
CC(=O)/C=C\C(C)N>>CC(O)=C=CC(C)N  100 ± 2  302 ± 2
CC(=O)C(C=N)CP>>C=C(O)C(C=N)CP  47 ± 2  305 ± 2
CC(=O)OC(C)CCF>>C=C(O)OC(C)CCF  115 ± 3  307 ± 3
CC(=O)OC(C)C(C)C>>C=C(O)OC(C)C(C)C  113 ± 2  308 ± 2
N#CCC(=[OH+])CC1CC1>>N#C/C=C(/[OH2+])CC1CC1  100 ± 3  312 ± 3
CC(=O)OC(C)OC(F)(F)F>>C=C(O)OC(C)OC(F)(F)F  113 ± 3  312 ± 3
CC(=O)OC(CC(C)(C)C)C(C)=O>>C=C(O)OC(CC(C)(C)C)C(C)=O  116 ± 2  313 ± 2
CC(=O)OC(C)C(F)(F)F>>C=C(O)OC(C)C(F)(F)F  118 ± 3  315 ± 3
CSCC(OC(C)=O)C(C)(C)C>>C=C(O)OC(CSC)C(C)(C)C  115 ± 4  316 ± 4
CC(=O)OC(CC#N)C(=O)O>>C=C(O)OC(CC#N)C(=O)O  116 ± 3  321 ± 3